Calculated start, saddle point and product (gas phase, electronic energies; ±0.6 kcal/mol)

CN=C=O.O=[N+]=O → C=NC#[O+].O=[NH+][O-] (hydrogen transfer between molecules)

Start (Å)
C -0.95 -0.42 0.97
N -0.16 0.36 -0.01
C -0.33 1.54 -0.27
O -0.38 2.65 -0.61
H -1.30 0.22 1.78
H -1.80 -0.87 0.47
H -0.32 -1.19 1.38
O 1.86 0.25 -1.95
N 1.66 -0.67 -1.33
O 1.56 -1.64 -0.79

Saddle point (Å), 21.3 kcal/mol above the start
C -1.03 -0.23 0.26
N -0.73 0.62 -0.79
C -0.42 1.81 -0.81
O -0.12 2.91 -1.00
H -1.27 0.23 1.22
H -1.70 -1.03 -0.04
H -0.04 -0.83 0.49
O 1.75 -0.22 -0.61
N 1.51 -1.06 0.15
O 1.89 -1.96 0.76

Product (Å), -14.1 kcal/mol from the start
C -1.98 0.38 -0.27
N -1.23 0.97 -1.14
C 0.02 1.25 -1.03
O 1.06 1.64 -1.17
H -1.60 0.03 0.68
H -3.02 0.25 -0.54
H 1.81 -1.87 1.44
O 0.49 -0.75 0.61
N 1.66 -1.09 0.78
O 2.63 -0.60 0.26

Bond lengths, start to saddle to product (Å; atoms in order): C1–H7 1.09, 1.18, 4.73; H7–N9 3.40, 1.61, 1.03


C=[O+]C.O=C=NCC=O → C/[O+]=C\CN=C=O.C=O (substitution at carbon)

Start (Å)
C -0.51 1.25 -2.59
N 0.07 -0.05 -2.51
C 0.41 -0.76 -1.61
O 0.80 -1.59 -0.86
C -0.79 1.83 -1.23
O -0.56 1.23 -0.21
H -1.44 1.21 -3.16
H 0.16 1.92 -3.14
H -1.22 2.84 -1.22
C 0.51 -2.03 1.38
O 1.10 -1.17 2.05
C 0.39 0.05 2.48
H 1.09 -2.91 1.11
H -0.55 -1.96 1.17
H 0.88 0.87 1.98
H 0.53 0.08 3.56
H -0.66 -0.03 2.20

Saddle point (Å), 25.6 kcal/mol above the start
C -0.68 1.56 -1.86
N 0.07 0.35 -1.84
C -0.18 -0.82 -1.67
O -0.27 -1.96 -1.46
C -0.86 2.20 -0.52
O -0.51 1.78 0.57
H -1.68 1.43 -2.28
H -0.18 2.30 -2.49
H -1.38 3.16 -0.53
C 1.05 -2.52 1.69
O 1.38 -1.37 1.93
C 0.40 0.22 1.16
H 1.62 -3.35 2.13
H 0.20 -2.76 1.05
H 1.21 0.31 0.46
H 0.47 0.67 2.13
H -0.44 -0.42 0.94

Product (Å), 8.8 kcal/mol from the start
C -0.10 1.05 -1.33
N 0.93 0.08 -1.45
C 0.84 -1.11 -1.69
O 0.89 -2.24 -1.90
C -0.17 1.78 -0.05
O 0.48 1.67 1.00
H -1.11 0.64 -1.46
H 0.00 1.83 -2.09
H -0.93 2.56 0.01
C -1.88 -1.91 0.76
O -1.20 -0.93 0.55
C 1.55 0.67 1.27
H -2.14 -2.20 1.79
H -2.24 -2.54 -0.05
H 2.32 0.76 0.52
H 1.90 0.97 2.26
H 1.07 -0.30 1.28

Bond lengths, start to saddle to product (Å; atoms in order): O11–C12 1.47, 2.02, 3.26; O6–C12 3.09, 1.89, 1.48